Easiest reactions found, calculated (electronic energies, gas phase; reactants and products apart; closed-shell steps only)

reaction, barrier, reaction energy (kJ/mol)
NC(=O)CC1CCOC1=O>>N=C(O)CC1CCOC1=O,204 ± 3,63 ± 3
NC(=O)CC1CCOC1=O>>NC1(O)CC2=C(OCC2)O1,227 ± 3,190 ± 3
NC(=O)CC1CCOC1=O>>N=C1C[C@H]2CCO[C@@]2(O)O1,233 ± 3,89 ± 3
NC(=O)CC1CCOC1=O>>O=C1CC(CCO)C(=O)N1,244 ± 3,6 ± 3
NC(=O)CC1CCOC1=O>>N/C(O)=C\C1CCOC1=O,262 ± 3,96 ± 3
NC(=O)CC1CCOC1=O>>NC(=O)CC(C=O)CC=O,354 ± 3,92 ± 3
NC(=O)CC1CCOC1=O>>CC1CCOC1=O.N=C=O,370 ± 3,75 ± 3
NC(=O)CC1CCOC1=O>>O=C1CCCCOC(=O)N1,441 ± 3,38 ± 3
C/C=N/C(C)N(C)SC>>C/C=N/CC.C=NSC,216 ± 3,62 ± 3
C/C=N/C(C)N(C)SC>>CNC(C)/N=C(/C)SC,275 ± 3,-63 ± 3
C/C=N/C(C)N(C)SC>>C=CNC(C)N(C)SC,284 ± 3,15 ± 3
C/C=N/C(C)N(C)SC>>C=C/N=C/C.CNSC,298 ± 3,82 ± 3
OCC1=NC(F)=NCC1>>OCC1CC=NC(F)=N1,187 ± 3,13 ± 3
OCC1=NC(F)=NCC1>>C=N/C(F)=N\C(=C)CO,190 ± 3,121 ± 3
OCC1=NC(F)=NCC1>>O=CC1CCN=C(F)N1,194 ± 3,-26 ± 3
OCC1=NC(F)=NCC1>>OCC1=CCNC(F)=N1,229 ± 3,2 ± 3
OCC1=NC(F)=NCC1>>OC[C@H]1N=C(F)N2C[C@@H]12,286 ± 3,99 ± 3
OCC1=NC(F)=NCC1>>O/C=C1\CCN=C(F)N1,289 ± 3,9 ± 3
OCC1=NC(F)=NCC1>>OC[C@]12C[C@H]1NC(F)=N2,304 ± 3,63 ± 3
OCC1=NC(F)=NCC1>>OC[C@]12CC=N[C@@]1(F)N2,376 ± 3,96 ± 3
CCCOC(=C=C=N)NC>>CCCO/C(C=C=N)=N\C,169 ± 3,-36 ± 3
CCCOC(=C=C=N)NC>>C=CC.CNC(=O)C=C=N,181 ± 3,-49 ± 3
CCCOC(=C=C=N)NC>>CCCC(=C=N)C(=O)NC,225 ± 3,-158 ± 3
CCCOC(=C=C=N)NC>>CCC=O.CNC#CC=N,229 ± 3,79 ± 3
CCCOC(=C=C=N)NC>>CCCO.CN=C=C=C=N,240 ± 3,100 ± 3
CC1OC=CCO1>>C=CC=O.CC=O,150 ± 1,63 ± 1
CC1OC=CCO1>>C=CO/C=C\CO,314 ± 1,94 ± 1
CC1CCC(=O)CC1(C)C>>CC1CC=C(O)CC1(C)C,290 ± 2,39 ± 2
CC1CCC(=O)CC1(C)C>>C=C(O)CCC(C)=C(C)C,329 ± 2,127 ± 2
CC1CCC(=O)CC1(C)C>>C=C(O)CC(C)(C)C(=C)C,330 ± 2,132 ± 2
CC1CCC(=O)CC1(C)C>>CC(CC=C=O)C(C)(C)C,377 ± 2,115 ± 2
CC1CCC(=O)CC1(C)C>>C=CCCC(=O)CC(C)C,467 ± 2,92 ± 2
CC(C)C(F)(S)CCS>>CC(C)C(=S)CCS.F,181 ± 3,34 ± 3
CC(C)C(F)(S)CCS>>CC(C)=C(S)CCS.F,233 ± 3,42 ± 3
CC(C)C(F)(S)CCS>>CC(C)/C(S)=C\CS.F,243 ± 3,52 ± 3
CC(C)C(F)(S)CCS>>CC(C)=C(F)CCS.S,277 ± 3,72 ± 3
CC(C)C(F)(S)CCS>>CCC.FC(=S)CCS,324 ± 3,69 ± 3
CC(C)C(F)(S)CCS>>CC(C)C(F)=S.CCS,336 ± 3,58 ± 3
CN(C)PBr.NC1CSCO1>>CN(C)P(Br)C1CSCO1.N,282 ± 9,-16 ± 3